Easiest computed reactions found for CC(=O)Oc1ccccn1, by partner (gas phase, electronic energies; reactants and products apart; closed-shell steps only; ±0.04 eV)

- hydrogen bromide → CC(=O)OC1=CC=CC(Br)N1 (barrier 0.35 eV, reaction energy 0.27 eV)
- phosphaethene → CC(=O)OC1=N[C@@H]2C=C[C@H]1CP2 (barrier 0.63 eV, reaction energy -0.60 eV)
- methylamine → CNC(C)=O.Oc1ccccn1 (barrier 1.00 eV, reaction energy -0.59 eV)
- methyl vinyl ether → CO[C@@H]1C[C@@H]2C=C[C@@]1(OC(C)=O)N=C2 (barrier 1.45 eV, reaction energy -0.08 eV)
- furan → CC(=O)OC1=N[C@@H]2C=C[C@H]1[C@H]1OC=C[C@H]12 (barrier 1.50 eV, reaction energy 0.27 eV)
- 1,3-butadiene → CC(=O)O[C@@]12CC=CC[C@@H]1C=CC=N2 (barrier 1.57 eV, reaction energy -0.46 eV)
- silane → CC(=O)OC1=NCC=CC1[SiH3] (barrier 1.77 eV, reaction energy -0.05 eV)
- hydroxylamine → CC(O)(ON)Oc1ccccn1 (barrier 1.78 eV, reaction energy -0.36 eV)
- methanethiol → CSC(C)=O.Oc1ccccn1 (barrier 1.83 eV, reaction energy -0.29 eV)
- hydrazine → CC(=O)OC1=NC(NN)C=CC1 (barrier 1.83 eV, reaction energy 0.18 eV)